Calculated reactions, lowest barriers found (gas phase, no zero-point energy; reactants and products apart; closed-shell steps only; from a machine-learned potential)

Reactant: CC1SCC1=O.C[C@H]1O[C@]1(C)Cl
Product: C=C[C@@](C)(Cl)O[C@@]1(O)CS[C@H]1C
Barrier: 192 ± 4 kJ/mol
Reaction energy: -58 ± 4 kJ/mol

Reactant: CC1(CN=O)C=CO1
Product: C/C(=C/C=O)CN=O
Barrier: 113 ± 2 kJ/mol
Reaction energy: -97 ± 2 kJ/mol

Reactant: CC1(CN=O)C=CO1
Product: C/C(=C\C=O)CN=O
Barrier: 122 ± 2 kJ/mol
Reaction energy: -98 ± 2 kJ/mol

Reactant: CC1(CN=O)C=CO1
Product: C=NOC1C=C(C)O1
Barrier: 190 ± 2 kJ/mol
Reaction energy: -51 ± 2 kJ/mol

Reactant: CC1(CN=O)C=CO1
Product: CC1(/C=N/O)C=CO1
Barrier: 256 ± 2 kJ/mol
Reaction energy: -68 ± 2 kJ/mol

Reactant: C=C(C)C1=C(F)CC1
Product: C=C(C)C(=C)C(=C)F
Barrier: 155 ± 2 kJ/mol
Reaction energy: -15 ± 2 kJ/mol

Reactant: C=C(C)C1=C(F)CC1
Product: CC(C)=C1[C@H]2C[C@@]12F
Barrier: 336 ± 2 kJ/mol
Reaction energy: 148 ± 2 kJ/mol

Reactant: C=C(C)C1=C(F)CC1
Product: CC(C)=C1CC=C1F
Barrier: 337 ± 2 kJ/mol
Reaction energy: 13 ± 2 kJ/mol

Reactant: C=C(C)C1=C(F)CC1
Product: C=C(C)[C@]12C[C@H]1[C@H]2F
Barrier: 340 ± 3 kJ/mol
Reaction energy: 79 ± 2 kJ/mol

Reactant: C=CC(=C=O)SNN
Product: NNSC1=CCC1=O
Barrier: 137 ± 2 kJ/mol
Reaction energy: 17 ± 2 kJ/mol

Reactant: C=CC(=C=O)SNN
Product: C=CC(=S)C=O.N=N
Barrier: 171 ± 3 kJ/mol
Reaction energy: 62 ± 2 kJ/mol

Reactant: C=CC(=C=O)SNN
Product: CC1[NH2+][N-]SC1=C=O
Barrier: 221 ± 2 kJ/mol
Reaction energy: 99 ± 3 kJ/mol

Reactant: C=CC(=C=O)SNN
Product: CC1NNSC1=C=O
Barrier: 271 ± 2 kJ/mol
Reaction energy: -32 ± 2 kJ/mol

Reactant: CC1(Br)OCPCP1
Product: Br.CC1=PCPCO1
Barrier: 168 ± 2 kJ/mol
Reaction energy: 67 ± 2 kJ/mol

Reactant: CC1(Br)OCPCP1
Product: CC1(Br)OCP2C[PH2]21
Barrier: 220 ± 2 kJ/mol
Reaction energy: 161 ± 2 kJ/mol

Reactant: CC1(Br)OCPCP1
Product: C/C(Br)=P/CPCO
Barrier: 257 ± 2 kJ/mol
Reaction energy: 66 ± 2 kJ/mol

Reactant: CC1(Br)OCPCP1
Product: C=PCPC(C)(O)Br
Barrier: 262 ± 2 kJ/mol
Reaction energy: 41 ± 2 kJ/mol

Reactant: CC1(Br)OCPCP1
Product: C=[PH]1CPC(C)(Br)O1
Barrier: 279 ± 2 kJ/mol
Reaction energy: 20 ± 2 kJ/mol

Reactant: C/N=N/CS.O=C=C1N2CN12
Product: C/N=[N+](/CS)C([O-])=C1N2CN12
Barrier: 6 ± 3 kJ/mol
Reaction energy: -23 ± 9 kJ/mol

Reactant: C/N=N/CS.O=C=C1N2CN12
Product: O=C(C/N=N/CS)C1N2CN12
Barrier: 197 ± 3 kJ/mol
Reaction energy: -225 ± 3 kJ/mol

Reactant: O[C@H]1C(=S)N=C2N[C@@H]21
Product: N=C(/C=C/O)N=C=S
Barrier: 22 ± 2 kJ/mol
Reaction energy: -273 ± 3 kJ/mol

Reactant: O[C@H]1C(=S)N=C2N[C@@H]21
Product: [C-]#[N+]C(=S)C(O)C=N
Barrier: 78 ± 3 kJ/mol
Reaction energy: -130 ± 3 kJ/mol

Reactant: O[C@H]1C(=S)N=C2N[C@@H]21
Product: OC1C=NC=NC1=S
Barrier: 246 ± 2 kJ/mol
Reaction energy: -237 ± 2 kJ/mol

Reactant: CN[SiH](C)SC
Product: C=S.CN[SiH2]C
Barrier: 285 ± 2 kJ/mol
Reaction energy: 223 ± 2 kJ/mol

Reactant: CN[SiH](C)SC
Product: C[NH+](C)[SiH](C)[S-]
Barrier: 286 ± 2 kJ/mol
Reaction energy: 34 ± 2 kJ/mol

Reactant: CN[SiH](C)SC
Product: C=[SiH]NC.CS
Barrier: 308 ± 2 kJ/mol
Reaction energy: 285 ± 2 kJ/mol

Reactant: CN[SiH](C)SC
Product: CN[Si]1(C)CS1.[H][H]
Barrier: 316 ± 2 kJ/mol
Reaction energy: 122 ± 2 kJ/mol

Reactant: CN[SiH](C)SC
Product: C.CN[Si](C)=S
Barrier: 323 ± 2 kJ/mol
Reaction energy: -3 ± 2 kJ/mol

Reactant: CN[SiH](C)SC
Product: C.C/N=[SiH]\SC
Barrier: 342 ± 2 kJ/mol
Reaction energy: 201 ± 2 kJ/mol

Reactant: CP1CC(C)(S)OCS1
Product: CC(=S)CP(C)SCO
Barrier: 170 ± 3 kJ/mol
Reaction energy: 23 ± 3 kJ/mol

Reactant: CP1CC(C)(S)OCS1
Product: C/C(S)=C\P(C)SCO
Barrier: 293 ± 3 kJ/mol
Reaction energy: 39 ± 3 kJ/mol

Reactant: CP1CC(C)(S)OCS1
Product: CC(=S)OCSP(C)C
Barrier: 311 ± 3 kJ/mol
Reaction energy: 11 ± 3 kJ/mol

Reactant: CP1CC(C)(S)OCS1
Product: CP1CC(CS)OCS1
Barrier: 374 ± 3 kJ/mol
Reaction energy: 11 ± 3 kJ/mol

Reactant: N#CC1=NC(O)(C=N)C1
Product: C=C(C#N)/N=C(/O)C=N
Barrier: 100 ± 3 kJ/mol
Reaction energy: -49 ± 3 kJ/mol

Reactant: N#CC1=NC(O)(C=N)C1
Product: C=C(C#N)/N=C(\O)C=N
Barrier: 166 ± 3 kJ/mol
Reaction energy: -57 ± 3 kJ/mol

Reactant: N#CC1=NC(O)(C=N)C1
Product: C#N.N#CC1CC(O)=N1
Barrier: 211 ± 3 kJ/mol
Reaction energy: 6 ± 3 kJ/mol

Reactant: N#CC1=NC(O)(C=N)C1
Product: N#CC(=N)CC(=O)C=N
Barrier: 243 ± 3 kJ/mol
Reaction energy: -62 ± 3 kJ/mol

Reactant: C#COC(Br)=C=C=CN
Product: N/C=C(\C#CBr)C=C=O
Barrier: 88 ± 3 kJ/mol
Reaction energy: -224 ± 3 kJ/mol

Reactant: C#COC(Br)=C=C=CN
Product: NC1C#CC(Br)=[O+][C-]=C1
Barrier: 172 ± 3 kJ/mol
Reaction energy: 145 ± 9 kJ/mol

Reactant: C#COC(Br)=C=C=CN
Product: C#COC(Br)C#CC=N
Barrier: 211 ± 3 kJ/mol
Reaction energy: -31 ± 3 kJ/mol

Reactant: CC1=C(Cl)N(C)CC(F)S1
Product: C/N=C(\Cl)C(C)=S.C=CF
Barrier: 203 ± 3 kJ/mol
Reaction energy: 117 ± 3 kJ/mol

Reactant: CC1=C(Cl)N(C)CC(F)S1
Product: CC1=C(Cl)N(C)C=CS1.F
Barrier: 247 ± 3 kJ/mol
Reaction energy: 52 ± 3 kJ/mol

Reactant: CC1=C(Cl)N(C)CC(F)S1
Product: CC(=S)[C@]1(Cl)[C@H](F)CN1C
Barrier: 272 ± 9 kJ/mol
Reaction energy: 66 ± 3 kJ/mol

Reactant: CC1=C(Cl)N(C)CC(F)S1
Product: CC1=C(Cl)[NH+](C)C[C-](F)S1
Barrier: 311 ± 3 kJ/mol
Reaction energy: 292 ± 3 kJ/mol

Reactant: CC1=C(Cl)N(C)CC(F)S1
Product: C/C=C(\Cl)N(C)CC(F)=S
Barrier: 313 ± 3 kJ/mol
Reaction energy: 54 ± 3 kJ/mol

Reactant: CC1=C(Cl)N(C)CC(F)S1
Product: C/C(F)=C(\Cl)N(C)CC=S
Barrier: 360 ± 3 kJ/mol
Reaction energy: 88 ± 3 kJ/mol

Reactant: CC1=C(Cl)N(C)CC(F)S1
Product: CC(=S)C(Cl)N(C)/C=C\F
Barrier: 365 ± 3 kJ/mol
Reaction energy: 81 ± 3 kJ/mol